Computed barriers and reaction energies (gas phase, no zero-point energy; products apart)

C#CC1=CC2=C[NH:1][C:2]1(Br)CO2>>C#CC1=[C:2](Br)COC(C=[NH:1])=C1
broken N1-C2
Ea = 66 ± 4 kJ/mol   reaction energy -287 ± 3 kJ/mol

C#C[C:1]1=CC2=C[NH:2]C1(Br)CO2>>C#C[C@H:1]1C=C2C=[N:2][C@@]1(Br)CO2
broken N2-H3; formed C1-H3
Ea = 212 ± 3 kJ/mol   reaction energy -28 ± 3 kJ/mol


C[C@@H]1N=[N:1][C@H]([SH:2])CO1>>C[C@@H]1N=[NH+:1][C@H]([S-:2])CO1
broken S2-H3; formed N1-H3
Ea = 118 ± 2 kJ/mol   reaction energy 80 ± 2 kJ/mol

C[C@@H:1]1[N:2]=[N:3][C@H:4](S)[CH2:5][O:6]1>>C[CH:1]=[O:6].S[CH:4]=[CH2:5].[N:2]#[N:3]
broken C1-N2, N3-C4, C5-O6
Ea = 151 ± 2 kJ/mol   reaction energy -132 ± 3 kJ/mol

C[C@@H:1]1N=N[C@H:2](S)CO1>>C[C:1]1=NN=[C:2](S)CO1.[H:3][H:4]
broken C1-H3, C2-H4; formed H3-H4
Ea = 235 ± 2 kJ/mol   reaction energy 66 ± 2 kJ/mol

S[C@@H]1C[O:3][C@H:2]([CH3:1])N=N1>>SC(C[OH:3])/N=N\[CH:2]=[CH2:1]
broken C1-H4, C2-O3; formed O3-H4
Ea = 312 ± 2 kJ/mol   reaction energy 69 ± 2 kJ/mol


F[C@:1]12N[C@H:2]1C=C2Cl>>F[c:1]1[nH][cH:2]cc1Cl
broken C1-C2
Ea = 117 ± 9 kJ/mol   reaction energy -273 ± 2 kJ/mol

F[C@@:1]12C(Cl)=C[C@@H:3]1[NH:2]2>>F[C:1]1=[N:2][CH2:3]C=C1Cl
broken C1-C3, N2-H4; formed C3-H4
Ea = 230 ± 2 kJ/mol   reaction energy -257 ± 2 kJ/mol

F[C@]12C(Cl)=[CH:3][C@H:2]1[NH:1]2>>FC1(C(Cl)=[CH2:3])[N:1]=[CH:2]1
broken N1-H4, C2-C3; formed C3-H4
Ea = 281 ± 2 kJ/mol   reaction energy -78 ± 2 kJ/mol


C(N[CH:2]=[NH:1])C([NH2:3])=[O:4]>>C1N[CH:2]([NH2:1])[O:4]C1=[NH:3]
broken N3-H5; formed N1-H5, C2-O4
Ea = 155 ± 2 kJ/mol   reaction energy 60 ± 2 kJ/mol

O=C(CN[CH:2]=[NH:1])[NH2:3]>>O=C1CN[CH:2]([NH2:1])[NH:3]1
broken N3-H4; formed N1-H4, C2-N3
Ea = 160 ± 2 kJ/mol   reaction energy 9 ± 2 kJ/mol

N[C:3](C[NH:2]C=[NH:1])=[O:4]>>N[C:3]1([OH:4])C[N:2]=C[NH:1]1
broken N2-H5; formed N1-C3, O4-H5
Ea = 179 ± 2 kJ/mol   reaction energy 55 ± 2 kJ/mol

N=CNCC([NH2:1])=[O:2]>>N=CNCC(=[NH:1])[OH:2]
broken N1-H3; formed O2-H3
Ea = 204 ± 2 kJ/mol   reaction energy 59 ± 2 kJ/mol

NC(=O)C[NH:2]C=[NH:1]>>NC(=O)C/[N:2]=C/[NH2:1]
broken N2-H3; formed N1-H3
Ea = 206 ± 2 kJ/mol   reaction energy 3 ± 2 kJ/mol

N=C[NH:1][CH2:2][C:3](=O)[NH2:4]>>N=C[NH2+:1][CH2-:2].O=[C:3]=[NH:4]
broken C2-C3, N4-H5; formed N1-H5
Ea = 367 ± 2 kJ/mol   reaction energy 389 ± 2 kJ/mol